Computed reactions and their energies (gas phase, electronic energies; products in contact; closed-shell steps only; from a machine-learned potential, ±0.7 kcal/mol)

{"reactant": "COC(=O)C(C)=[NH2+]", "reactions_kcal_mol": [{"product": "C/[O+]=C(\\O)C(C)=N", "reaction_energy": 15.1, "type": "[1,4] hydrogen shift"}, {"product": "C.COC(=O)C#[NH+]", "reaction_energy": 54.8, "type": "loss of methane"}]}
{"reactant": "CC(=[NH2+])c1ccc(C(F)(F)F)cc1", "reactions_kcal_mol": [{"product": "C=C([NH3+])c1ccc(C(F)(F)F)cc1", "reaction_energy": 20.2, "type": "[1,3] hydrogen shift"}, {"product": "C.[NH+]#Cc1ccc(C(F)(F)F)cc1", "reaction_energy": 40.4, "type": "loss of methane"}]}